Easiest reactions found, calculated (electronic energies, gas phase; reactants and products apart; closed-shell steps only)

Reactant: N[C@]12C[C@@]1(O)/C(=C/O)O2
Product: C=C(N)/C(O)=C(\O)C=O
Barrier: 197 ± 3 kJ/mol
Reaction energy: -187 ± 3 kJ/mol


Reactant: CS/C(=C(\C)O)N(C)SC
Product: C/N=C(\SC)C(C)=O.CS
Barrier: 138 ± 3 kJ/mol
Reaction energy: +2 ± 3 kJ/mol

Reactant: CS/C(=C(\C)O)N(C)SC
Product: C/N=C(\SC)C(C)O.C=S
Barrier: 201 ± 3 kJ/mol
Reaction energy: +64 ± 3 kJ/mol


Reactant: CNOC(C)(N)NNN
Product: CC(=N)NNN.CNO
Barrier: 173 ± 3 kJ/mol
Reaction energy: +41 ± 3 kJ/mol

Reactant: CNOC(C)(N)NNN
Product: CNOC(C)(N)N.N=N
Barrier: 224 ± 9 kJ/mol
Reaction energy: -7 ± 3 kJ/mol

Reactant: CNOC(C)(N)NNN
Product: C=C(NNN)ONC.N
Barrier: 319 ± 3 kJ/mol
Reaction energy: +110 ± 3 kJ/mol


Reactant: C[C@H]([C@@H](F)Cl)N(C)N
Product: C/C(=C\F)N(C)N.Cl
Barrier: 242 ± 2 kJ/mol
Reaction energy: +77 ± 2 kJ/mol

Reactant: C[C@H]([C@@H](F)Cl)N(C)N
Product: C[C-](C(F)Cl)N(C)[NH3+]
Barrier: 288 ± 2 kJ/mol
Reaction energy: +282 ± 2 kJ/mol

Reactant: C[C@H]([C@@H](F)Cl)N(C)N
Product: C/N=C(/C)C(F)Cl.N
Barrier: 294 ± 2 kJ/mol
Reaction energy: -38 ± 2 kJ/mol

Reactant: C[C@H]([C@@H](F)Cl)N(C)N
Product: C/C(=C/Cl)N(C)N.F
Barrier: 297 ± 2 kJ/mol
Reaction energy: +57 ± 2 kJ/mol

Reactant: C[C@H]([C@@H](F)Cl)N(C)N
Product: C=CC(F)Cl.CNN
Barrier: 317 ± 2 kJ/mol
Reaction energy: +102 ± 2 kJ/mol


Reactant: C#C/C(C=O)=C1/CCN1
Product: C=C=C(C=O)C1=NCC1
Barrier: 176 ± 3 kJ/mol
Reaction energy: +19 ± 3 kJ/mol


Reactant: O=C=CP(O)S.[BH2-]1C=CC=[O+]1
Product: O=C[C@H]([C@@H]1BOC=C1)P(O)S
Barrier: 76 ± 3 kJ/mol
Reaction energy: -171 ± 3 kJ/mol

Reactant: O=C=CP(O)S.[BH2-]1C=CC=[O+]1
Product: O=C[C@H]([C@H]1C=CBO1)P(O)S
Barrier: 76 ± 3 kJ/mol
Reaction energy: -202 ± 3 kJ/mol


Reactant: CN=C=CC(=S)C([SiH3])CP
Product: C/N=C/[C@H]1PC[C@H]([SiH3])C1=S
Barrier: 169 ± 9 kJ/mol
Reaction energy: -89 ± 3 kJ/mol

Reactant: CN=C=CC(=S)C([SiH3])CP
Product: [SiH3]C(CP)/C(S)=C/C1=NC1
Barrier: 206 ± 3 kJ/mol
Reaction energy: +72 ± 3 kJ/mol

Reactant: CN=C=CC(=S)C([SiH3])CP
Product: CN=C=C[C@H]1SPC[C@H]1[SiH3]
Barrier: 218 ± 3 kJ/mol
Reaction energy: -77 ± 3 kJ/mol

Reactant: CN=C=CC(=S)C([SiH3])CP
Product: CN=C=C=C(S)C([SiH3])CP
Barrier: 224 ± 3 kJ/mol
Reaction energy: +90 ± 3 kJ/mol


Reactant: C=C/C(=N\O)OCCl
Product: C/C=C(\N=O)OCCl
Barrier: 175 ± 2 kJ/mol
Reaction energy: +69 ± 9 kJ/mol


Reactant: C=C=C=C(C)C1CC=C(C)N1
Product: C=CC#CC.Cc1ccc[nH]1
Barrier: 159 ± 3 kJ/mol
Reaction energy: -26 ± 3 kJ/mol

Reactant: C=C=C=C(C)C1CC=C(C)N1
Product: CC1=C=C2C[C@H]3C[C@@H]1N[C@@]23C
Barrier: 224 ± 3 kJ/mol
Reaction energy: +34 ± 3 kJ/mol

Reactant: C=C=C=C(C)C1CC=C(C)N1
Product: C=C=C=CC.Cc1ccc[nH]1
Barrier: 241 ± 3 kJ/mol
Reaction energy: +18 ± 3 kJ/mol


Reactant: CC1=C(N)OC(CCl)SS1
Product: CC(=S)C(N)=O.S=CCCl
Barrier: 89 ± 3 kJ/mol
Reaction energy: +47 ± 3 kJ/mol

Reactant: CC1=C(N)OC(CCl)SS1
Product: CC1=C(N)OC(Cl)CSS1
Barrier: 225 ± 3 kJ/mol
Reaction energy: -9 ± 3 kJ/mol

Reactant: CC1=C(N)OC(CCl)SS1
Product: C/C(S)=C(\N)OC(=S)CCl
Barrier: 233 ± 9 kJ/mol
Reaction energy: +52 ± 3 kJ/mol

Reactant: CC1=C(N)OC(CCl)SS1
Product: C=C1OC(N)=C(C)SS1.Cl
Barrier: 282 ± 3 kJ/mol
Reaction energy: +69 ± 3 kJ/mol


Reactant: C=C(OC)ON(C)C
Product: C=NC.COC(C)=O
Barrier: 97 ± 2 kJ/mol
Reaction energy: -199 ± 2 kJ/mol


Reactant: C[C@H]1C[C@@H](C)C2=C1CN2
Product: C=C1C(=N)[C@H](C)C[C@@H]1C
Barrier: 114 ± 3 kJ/mol
Reaction energy: -152 ± 3 kJ/mol

Reactant: C[C@H]1C[C@@H](C)C2=C1CN2
Product: C[C@H]1C[C@@H](C)[C@H]2N3C[C@]123
Barrier: 297 ± 3 kJ/mol
Reaction energy: -5 ± 3 kJ/mol